Computed reactant, transition state and product (gas phase, no zero-point energy; machine-learned potential, ±0.5 kcal/mol)

C/C=C1\CCC(C=O)OC1 → C=C(CC)CCC(=O)C=O

22
reactant, positions in Å
C -3.1 0.3 -0.1
C -1.9 -0.2 0.8
C -0.7 -0.6 0.4
C -0.2 -0.6 -1.0
C 0.9 0.5 -1.2
C 1.7 0.5 0.2
C 3.1 1.0 0.1
O 3.5 1.7 -0.8
O 1.7 -0.7 0.9
C 0.4 -1.0 1.3
H -2.8 0.3 -1.1
H -3.5 1.2 0.3
H -3.9 -0.5 0.0
H -2.1 -0.2 1.9
H -1.0 -0.4 -1.8
H 0.2 -1.6 -1.3
H 0.6 1.4 -1.4
H 1.6 0.2 -1.9
H 1.2 1.3 0.8
H 3.8 0.5 0.8
H 0.3 -2.1 1.5
H 0.2 -0.6 2.3

22
transition state, 49.9 kcal/mol above the reactant
C -2.1 1.1 0.1
C -1.1 0.2 0.8
C -0.8 -1.1 0.3
C -0.4 -1.0 -1.2
C 0.9 -0.1 -1.3
C 1.4 0.3 0.1
C 2.0 1.5 0.4
O 2.2 2.4 -0.3
O 1.6 -0.8 0.9
C 0.3 -1.7 1.1
H -1.9 1.2 -1.0
H -2.0 2.1 0.5
H -3.1 0.8 0.2
H -1.2 0.3 1.9
H -1.2 -0.6 -1.8
H -0.1 -2.0 -1.5
H 0.7 0.8 -1.9
H 1.7 -0.7 -1.8
H 0.0 0.7 0.6
H 2.3 1.6 1.5
H 0.6 -2.6 0.7
H 0.1 -1.7 2.2

22
product, -2.9 kcal/mol relative to the reactant
C -2.4 0.9 -0.3
C -1.4 0.5 0.8
C -0.7 -0.8 0.5
C 0.0 -1.0 -0.8
C 1.1 0.1 -1.1
C 2.2 0.0 -0.1
C 2.9 1.3 0.3
O 2.6 2.4 -0.1
O 2.6 -1.0 0.4
C -0.7 -1.7 1.5
H -1.9 1.0 -1.3
H -2.9 1.8 -0.1
H -3.1 0.1 -0.5
H -1.9 0.5 1.7
H -0.7 -0.9 -1.6
H 0.5 -1.9 -0.8
H 0.6 1.1 -1.0
H 1.5 -0.0 -2.1
H -0.7 1.3 0.8
H 3.8 1.2 0.9
H -0.1 -2.7 1.3
H -1.2 -1.6 2.4

Changing bonds at start, saddle and product (Å; atoms numbered as listed): C6-H19 1.10, 1.52, 3.31; O9-C10 1.43, 1.61, 3.57; C2-H19 3.44, 1.28, 1.09


C[SiH2]OC(C)C(C)C → C=CC(C)C.C[SiH2]O

24
reactant, positions in Å
C -2.6 -0.6 -1.4
Si -2.3 0.0 0.3
O -0.8 0.5 0.5
C 0.3 -0.4 0.7
C 0.7 -0.4 2.2
C 1.5 0.0 -0.2
C 1.1 -0.1 -1.6
C 2.0 1.4 0.1
H -2.4 0.1 -2.1
H -3.6 -0.9 -1.5
H -2.0 -1.5 -1.6
H -3.2 1.2 0.6
H -2.6 -1.0 1.3
H 0.0 -1.4 0.4
H 1.5 -1.1 2.4
H -0.2 -0.8 2.8
H 0.9 0.6 2.6
H 2.3 -0.7 0.1
H 2.0 0.1 -2.3
H 0.3 0.6 -1.9
H 0.8 -1.1 -1.9
H 2.4 1.5 1.1
H 2.8 1.7 -0.6
H 1.2 2.2 0.0

24
transition state, 65.0 kcal/mol above the reactant
C -2.7 -0.1 -1.4
Si -2.4 0.4 0.4
O -0.8 0.7 0.6
C 0.7 -0.8 0.9
C 0.7 -0.4 2.2
C 1.6 -0.3 -0.2
C 1.0 -0.4 -1.6
C 2.3 1.0 0.1
H -2.4 0.7 -2.1
H -3.8 -0.3 -1.6
H -2.2 -1.0 -1.7
H -3.2 1.6 0.7
H -2.9 -0.7 1.2
H -0.0 -1.6 0.6
H 1.6 0.1 2.6
H 0.3 -1.1 3.0
H -0.1 0.4 1.8
H 2.4 -1.1 -0.1
H 1.8 -0.2 -2.3
H 0.3 0.4 -1.6
H 0.5 -1.3 -1.8
H 2.8 1.0 1.1
H 3.0 1.2 -0.7
H 1.5 1.8 0.2

24
product, +11.9 kcal/mol relative to the reactant
C -2.9 0.4 -1.4
Si -2.7 0.9 0.4
O -1.2 1.4 0.7
C 1.0 -1.2 1.0
C 0.8 -0.7 2.2
C 1.9 -0.7 -0.1
C 1.1 -0.6 -1.4
C 2.6 0.6 0.2
H -2.6 1.1 -2.1
H -4.0 0.1 -1.6
H -2.4 -0.5 -1.6
H -3.5 2.1 0.6
H -3.2 -0.1 1.3
H 0.5 -2.1 0.7
H 1.3 0.2 2.5
H 0.2 -1.1 2.9
H -0.6 0.6 1.0
H 2.7 -1.5 -0.3
H 1.8 -0.3 -2.3
H 0.4 0.2 -1.3
H 0.6 -1.5 -1.7
H 3.2 0.5 1.1
H 3.3 0.9 -0.6
H 1.9 1.4 0.4

Bond lengths, start to saddle to product (Å; atoms in order): O3-C4 1.43, 2.10, 3.40; C5-H17 1.09, 1.28, 2.28; O3-H17 2.63, 1.40, 0.96